Reactions found by calculation (gas phase, electronic energies; relative to the pair in contact; products in contact; machine-learned potential)

CCO[C:1](=O)OC.C[S-:2]>>CCO[C:1]([O-])(OC)[S:2]C
formed C1–S2
Ea = 46 ± 3 kJ/mol, energy change 28 ± 3 kJ/mol

COC(=O)[O:2][CH2:1]C.C[S-:3]>>COC([O-])=[O:2].C[CH2:1][S:3]C
broken C1–O2; formed C1–S3
Ea = 63 ± 3 kJ/mol, energy change -105 ± 3 kJ/mol

N#CCOC(=O)[O:1][CH3:2].[Br-:3]>>N#CCOC(=O)[O-:1].[CH3:2][Br:3]
broken O1–C2; formed C2–Br3
Ea = 70 ± 3 kJ/mol, energy change 8 ± 3 kJ/mol

COC(=O)[O:2][CH2:1]C#N.[Br-:3]>>COC([O-])=[O:2].N#C[CH2:1][Br:3]
broken C1–O2; formed C1–Br3
Ea = 86 ± 3 kJ/mol, energy change 28 ± 3 kJ/mol

COC(=O)OCC[CH2:1]O.O=[N+:2]=O>>COC(=O)OCC[CH:1]=[OH+].O=[NH+:2][O-]
broken C1–H3; formed H3–N2
Ea = 52 ± 4 kJ/mol, energy change -146 ± 4 kJ/mol

COC(=O)OCCC[OH:1].O=[N+:3]=[O:2]>>COC(=O)OCCC[OH+:1][O-:2].[O+]#[N:3]
broken O2–N3; formed O1–O2
Ea = 147 ± 4 kJ/mol, energy change 121 ± 4 kJ/mol

C=C[CH2:1]OC(=O)OC.O=[N+:2]=O>>C=C/[CH:1]=[O+]/C(=O)OC.O=[NH+:2][O-]
broken C1–H3; formed H3–N2
Ea = 86 ± 3 kJ/mol, energy change -131 ± 3 kJ/mol

C=CC[O:1]C(=O)OC.O=[N+]=[O:2]>>C=CC[O+:1](C(=O)OC)[O:2]N=O
formed O1–O2
Ea = 177 ± 3 kJ/mol, energy change 153 ± 3 kJ/mol

COC(=O)O[CH2:1][O:2]c1ccccc1.[Br-:3]>>COC(=O)O[CH2:1][Br:3].c1ccc([O-:2])cc1
broken C1–O2; formed C1–Br3
Ea = 160 ± 4 kJ/mol, energy change 117 ± 4 kJ/mol

CO[C:3]([O:2][CH2:1]Oc1ccccc1)=[O:4].[Br-]>>CO[C:3][OH:4].[Br-].c1ccc(O[CH:1]=[O:2])cc1
broken C1–H5, O2–C3; formed O4–H5
Ea = 439 ± 9 kJ/mol, energy change 175 ± 4 kJ/mol

COC(=O)O[CH2:1][Br:2].[N-]=[N+]=[N-:3]>>COC(=O)O[CH2:1][N:3]=[N+]=[N-].[Br-:2]
broken C1–Br2; formed C1–N3
Ea = 44 ± 4 kJ/mol, energy change -82 ± 3 kJ/mol

CO[C:1](=O)OCBr.[N-]=[N+]=[N-:2]>>CO[C:1]([O-])(OCBr)[N:2]=[N+]=[N-]
formed C1–N2
Ea = 52 ± 3 kJ/mol, energy change 43 ± 3 kJ/mol

CO[C:1](OCBr)=[O:2].[N+](=[N-:3])=[N-:4]>>CO[C:1]1(OCBr)[O:2][N:4]=N[N-:3]1
formed C1–N3, O2–N4
Ea = 144 ± 3 kJ/mol, energy change 126 ± 3 kJ/mol

O=C(OCBr)[O:1][CH3:2].[N-]=[N+]=[N-:3]>>O=C(OCBr)[O-:1].[N-]=[N+]=[N:3][CH3:2]
broken O1–C2; formed C2–N3
Ea = 229 ± 3 kJ/mol, energy change -50 ± 3 kJ/mol

C=C(C)[CH2:1][O:2]C(=O)OC.[Br-:3]>>C=C(C)[CH2:1][Br:3].COC([O-])=[O:2]
broken C1–O2; formed C1–Br3
Ea = 99 ± 3 kJ/mol, energy change 51 ± 3 kJ/mol

C=C(C)CO[C:1](=[O:2])[O:3][CH3:4].[Br-]>>C=C(C)CO[C:1][OH:2].[Br-].[O:3]=[CH2:4]
broken C1–O3, C4–H5; formed O2–H5
Ea = 471 ± 9 kJ/mol, energy change 237 ± 3 kJ/mol

COC(=O)[O:2][CH2:1]C(C)C.[Cl-:3]>>CC(C)[CH2:1][Cl:3].COC([O-])=[O:2]
broken C1–O2; formed C1–Cl3
Ea = 100 ± 3 kJ/mol, energy change 32 ± 3 kJ/mol

COC(=O)[O:2][CH2:1][CH:3](C)C.[Cl-:4]>>COC([O-])=[O:2].C[C:3](C)=[CH2:1].[ClH:4]
broken C1–O2, C3–H5; formed H5–Cl4
Ea = 142 ± 3 kJ/mol, energy change 76 ± 3 kJ/mol

CC(C)COC(=O)[O:1][CH3:2].[Cl-:3]>>CC(C)COC(=O)[O-:1].[CH3:2][Cl:3]
broken O1–C2; formed C2–Cl3
Ea = 266 ± 3 kJ/mol, energy change 21 ± 3 kJ/mol